Isomers, calculated energies in kcal/mol (gas phase, electronic energies; best shapes found; ±0.5 kcal/mol)

CCC(C)C(=O)Br < C/C=C(\O)C(C)Br < C[C@H]1[C@H](C)C1(O)Br
0.0, 14.2, 27.5